Easiest reactions found, calculated (gas phase, electronic energies; products apart; machine-learned potential, ±3 kJ/mol)

C[C@@H]1SN[C@H](O)CC1=O
- CC(SN)C(=O)CC=O: energy change 35 kJ/mol; activation energy 195 kJ/mol
- CC1SN=CCC1=O.O: energy change 45 kJ/mol; activation energy 252 kJ/mol  (loss of water)